Easiest computed reactions found for C#C[Si](C)(C)C, by partner (gas phase, no zero-point energy; relative to the pair in contact; products in contact; ±3 kJ/mol)

| partner | products | barrier (kJ/mol) | reaction energy (kJ/mol) |
|---|---|---|---|
| methoxymethyl cation | C=C(/C=[O+]\C)[Si](C)(C)C | 71 | -147 |
| nitronium | C#C[Si](C)(C)O[N+](C)=O | 73 | -285 |
| methaniminium | C[Si](C)(C)/C=C/C=[NH2+] | 89 | -170 |
| cyanide | C#N.[C-]#C[Si](C)(C)C | 48 | 39 |
| dihydrogen phosphate | C=C(OP(=O)([O-])O)[Si](C)(C)C | 127 | -48 |
| methanethiolate | CS/C=[C-]/[Si](C)(C)C | 53 | 36 |
| cyanomethanide | CC#N.[C-]#C[Si](C)(C)C | 30 | -31 |